Calculated barriers (electronic energies, gas phase; relative to separate molecules; ±3 kJ/mol)

From C=C1B(O)C(O)SC1=C=O
1. O=C1CC2=C1SC(O)B2O; barrier 138 kJ/mol  (ring closure (ring of 4))
2. C/C(B(O)C=O)=C1/SC1=O; barrier 175 kJ/mol
3. C=C(B(O)C=O)C(=S)C=O; barrier 205 kJ/mol
4. O=C1[C@@]23C[C@]12B(O)[C@@H](O)S3; barrier 279 kJ/mol

---

From CC1(C(N)=C=O)SCN1CO
1. C=O.CC1(C(N)=C=O)NCS1; barrier 188 kJ/mol  (loss of formaldehyde)
2. C/C(SC/N=C/O)=C(/N)C=O; barrier 194 kJ/mol
3. C/C(SC/N=C\O)=C(/N)C=O; barrier 220 kJ/mol
4. CC1(C=N)SCN1CO.[C-]#[O+]; barrier 340 kJ/mol  (loss of carbon monoxide)

---

From C#CC(C)SC.N=C/C=C/CO
1. CS[C@@H](C)C1=CNC=C[C@@H]1CO; barrier 114 kJ/mol  ([4+2] cycloaddition)

---

From C=C(N)/C(C)=C(\O)C=N
1. C/C(N)=C(/C)C(=O)C=N; barrier 83 kJ/mol  ([1,5] hydrogen shift)